Computed reactions, easiest found (gas phase, electronic energies; products apart; closed-shell steps only)

reaction, barrier, reaction energy (kcal/mol)
OCC(Cl)=C=S>>O/C=C(\Cl)C=S,47.9 ± 0.4,-16.7 ± 0.4
OCC(Cl)=C=S>>C=C(Cl)C(O)=S,48.6 ± 0.4,-21.6 ± 0.4
OCC(Cl)=C=S>>C=O.SC#CCl,50.0 ± 0.4,37.4 ± 0.4
OCC(Cl)=C=S>>SC1=C(Cl)CO1,59.1 ± 0.5,10.4 ± 0.4
OCC(Cl)=C=S>>OCC#CSCl,63.2 ± 2.1,14.8 ± 0.4
OCC(Cl)=C=S>>C=O.S=C=CCl,71.3 ± 0.4,21.6 ± 0.4
OCC(Cl)=C=S>>S=C1OCC1Cl,72.1 ± 0.4,-9.9 ± 0.4
C=C(Cl)C(C)(C)C(=O)CC>>CCC(=O)CC(Cl)=C(C)C,63.1 ± 0.7,-2.4 ± 0.7
C=C(Cl)C(C)(C)C(=O)CC>>C[C@H]1C(=O)C(C)(C)[C@@]1(C)Cl,65.5 ± 2.1,-1.7 ± 0.7
C=C(Cl)C(C)(C)C(=O)CC>>CC(C)=C(C)Cl.CC=C=O,68.9 ± 0.7,26.3 ± 0.7
C=C(Cl)C(C)(C)C(=O)CC>>C#CC(C)(C)C(=O)CC.Cl,69.5 ± 0.7,30.7 ± 0.7
C=C(Cl)C(C)(C)C(=O)CC>>C[C@H]1C[C@@H](Cl)C(C)(C)C1=O,72.9 ± 2.1,-20.1 ± 0.7
C=C(Cl)C(C)(C)C(=O)CC>>C=C(Cl)C(C)(C)/C(O)=C/C,74.3 ± 0.7,11.0 ± 0.7
C=C(Cl)C(C)(C)C(=O)CC>>C=C.C=C(Cl)C(C)(C)C=O,85.7 ± 0.7,32.4 ± 0.7
C=C(Cl)C(C)(C)C(=O)CC>>CC1(C)C(=O)CCCC1Cl,107.2 ± 0.7,-20.8 ± 0.7
C=C1O[C@H](C=O)[C@H]1C>>C[C@H]1C(=O)C[C@@H]1C=O,44.4 ± 2.0,-18.6 ± 0.3
C=C1O[C@H](C=O)[C@H]1C>>C=CC(=C)O/C=C/O,63.3 ± 0.3,9.7 ± 0.3
C=C1O[C@H](C=O)[C@H]1C>>C=C1O/C(=C/O)C1C,72.2 ± 0.3,10.4 ± 0.3
C=C1O[C@H](C=O)[C@H]1C>>C#C[C@H](C)[C@H](O)C=O,83.9 ± 0.4,5.5 ± 0.3
CC1(C=O)CCOC1=S>>CC1=COCC1.O=C=S,68.8 ± 0.6,-0.4 ± 0.6
CC1(C=O)CCOC1=S>>C=C1CCOC1=S.C=O,71.5 ± 0.7,32.1 ± 0.6
CC1(C=O)CCOC1=S>>O[C@H]1C[C@@]12CCOC2=S,83.0 ± 0.7,16.7 ± 0.6
CC1(C=O)CCOC1=S>>CC(C=O)(C=S)CC=O,83.0 ± 0.7,17.6 ± 0.6